Loss of hydrogen cyanide: 10 computed examples (gas phase, electronic energies; closed-shell steps only; from a machine-learned potential)

barrier in kcal/mol
- CS/C(C)=C(/CS)[SiH2]OC#N → C#N.CC1=C(CS)[SiH]([O-])[S+]1C: 62.2 ± 0.8
- C/C=C(/CC)OC#N → C#N.C=CC(=O)CC: 58.2 ± 0.6
- C=NC/C=C/C(C)C(C)=O → C#N.C=CCC(C)C(C)=O: 45.9 ± 0.7
- C=NOCCC(C)O → C#N.CC(O)CCO: 60.0 ± 0.6
- CC(=O)C(F)(P)C#N → C#N.CC(=O)C(F)=P: 91.8 ± 0.6
- N=CCC#CCCl → C#N.CC#CCCl: 98.1 ± 0.6
- C#CN(S)N=C → C#N.C=C=NS: 29.0 ± 0.4
- CC1(C#N)CC=CC1=N → C#N.CC1=CC=CC1=N: 80.9 ± 2.1
- CB(SC#N)C(O)O → C#N.CB([S-])C(O)=[OH+]: 53.5 ± 0.6
- ClC#CC1C=NOC1 → C#N.ClC1=C=CCO1: 64.4 ± 0.8